Easiest reactions found, calculated (electronic energies, gas phase; products apart; closed-shell steps only; ±0.6 kcal/mol)

reaction, reaction energy, barrier (kcal/mol)
C[C@H]1OCC(=O)[C@](C)(Cl)O1>>C=C1OC(C)OCC1=O.Cl,+20,40
C[C@H]1OCC(=O)[C@](C)(Cl)O1>>C=C(O)C(C)(Cl)OC(C)=O,-2,74
C[C@H]1OCC(=O)[C@](C)(Cl)O1>>C=COC(C)(Cl)C(=O)CO,+21,82
C/C=C(C)\C(C)=N\C#N>>CC1=C(C)N(C#N)C1C,+13,43
C/C=C(C)\C(C)=N\C#N>>C/C=C1/CC1(C)N=C=N,+30,90
C/C=C(C)\C(C)=N\C#N>>C.C=CC(C)=C=NC#N,+36,93
N=C/C(Cl)=C/N>>N=CC(Cl)[C]N,+37,63
N=C/C(Cl)=C/N>>Cl.N=C=C=CN,+39,84
N=C/C(Cl)=C/N>>Cl.N=C=CC=N,+26,89
N=C/C(Cl)=C/N>>N=C=C(Cl)C=N.[H][H],+50,114
CC1(Cl)NOC=CO1>>CC1=NOC=CO1.Cl,+8,26
CC1(Cl)NOC=CO1>>CC(=N)Cl.O=CC=O,-24,31
CC1(Cl)NOC=CO1>>C/C(Cl)=N\OCC=O,-2,51
CC1(Cl)NOC=CO1>>C/C(Cl)=N/OCC=O,-5,53